Calculated relative energies of isomers, kcal/mol (electronic energies, gas phase; best shapes found; ±0.8 kcal/mol)

N=C1N=CCC1C1=NCC1=O < C=CC12C(=N)N=CN1CC2=O < N=C=NC1CC=C2C(=O)CN21 < N=C/N=C\C=C/C1=NCC1=O < N=C/N=C/C/C=C1\N=CC1=O
0.0, 3.8, 15.2, 22.9, 26.6